Calculated reactions (electronic energies, gas phase; ±0.6 kcal/mol)

C[C@@H]1N=C(O)[C@H]1C(=S)Cl
- C/C=N/C(O)=C/C(=S)Cl: Ea = 27.9 kcal/mol  (ring opening)
- C/C=N\C(O)=C/C(=S)Cl: Ea = 34.3 kcal/mol  (ring opening)
- CC(/C=C(\S)Cl)N=C=O: Ea = 43.0 kcal/mol
- CC1N=C(O)C1=C=S.Cl: Ea = 47.6 kcal/mol  (loss of hydrogen chloride)
- C[C@@H]1NC(=O)[C@H]1C(=S)Cl: Ea = 49.3 kcal/mol  ([1,3] hydrogen shift)